Isomers by computed energy, eV (gas phase, no zero-point energy; best shapes found; machine-learned potential, ±0.03 eV)

CC/C(C)=P/N  0.00
C=C(CC)PN  0.24
CC1(PN)CC1  0.44
CC1(N)CCP1  0.48
CCC(C)=[PH]=N  1.23

CC1=CC(CF)NCC1  0.00
C/C(=C/C=C/F)CCN  0.66
C=NC(C=C(C)C)CF  0.78
C=NC(CF)CC(=C)C  0.85

CC1=NCC(C#CNO)C1  0.00
C=C1CC(C#CNO)CN1  0.36
C=C1CC(C=C=[NH+][O-])CN1  0.60

CCC1(N)CCOCC1  0.00
CCC(N)(CC)CC=O  0.11
CCOCCC(=N)CC  0.55
C=CC(N)(CC)CCO  0.68
CCC1(N)C[CH-][OH+]CC1  3.50